Computed reactions and their energies (gas phase, electronic energies; products apart, ions in contact; closed-shell steps only; machine-learned potential, ±0.5 kcal/mol)

From OC/N=C1/CC=CCC1
- C=O.N=C1CC=CCC1: ΔE 16 kcal/mol
From CC1=C(O)SC=CC1
- CC1CC=CSC1=O: ΔE -16 kcal/mol
- CC1=CC[C@@H]2S[C@]12O: ΔE -1 kcal/mol
- C[C@@H]1C=C[C@@H]2S[C@]12O: ΔE 1 kcal/mol
- C=C1CC[C@@H]2S[C@]12O: ΔE 0 kcal/mol
- C[C@@]12C[C@@H]1CSC2=O: ΔE -14 kcal/mol
From C#CN(CO)C(C#C[SiH3])CC
- C#CNC(C#C[SiH3])CC.C=O: ΔE 19 kcal/mol
- OCN1[C]CCCC1C#C[SiH3]: ΔE -8 kcal/mol
- C#CN1CO/C(=C/[SiH3])C1CC: ΔE -18 kcal/mol
From C=CC(=C=NO)C(C)NO
- C/C=C(\C#[N+][O-])C(C)NO: ΔE -11 kcal/mol
- C/C=C1\C(=N\O)ONC1C: ΔE -29 kcal/mol
From ClC1C=C(Br)ON1
- Brc1ccno1.Cl: ΔE -12 kcal/mol
- O=C(Br)[C@@H]1N[C@@H]1Cl: ΔE -29 kcal/mol
From CC1CCCC=C1O
- CC1CCCCC1=O: ΔE -11 kcal/mol
- O[C@@]12CCCC[C@@H]1C2: ΔE 14 kcal/mol
- C=C[C@@H](C)[C@@H](O)C=C: ΔE 27 kcal/mol
From C=C(C)O/C(C)=C(/C)CC
- C=C=C.CCC(C)C(C)=O: ΔE 21 kcal/mol
From N=C1N2CCC12F
- C=NC(=N)C(=C)F: ΔE -32 kcal/mol
From OC1(O)CCO1
- O=C(O)CCO: ΔE -25 kcal/mol
- O.O=C1CCO1: ΔE -2 kcal/mol
- C=C.O=C(O)O: ΔE -11 kcal/mol
- O.OC1=CCO1: ΔE 31 kcal/mol
From C=C1CNC=C(C)N1CF
- C=C1[CH-][NH+]=CC(C)N1CF: ΔE 25 kcal/mol
- C/C(C=N)=N\CF.C=C=C: ΔE 45 kcal/mol
- C=CN(CF)/C(C)=C\N=C: ΔE 20 kcal/mol
From C=CPC(C)Cl
- C=C/P=C\C.Cl: ΔE 16 kcal/mol
- CC(Cl)P1CC1: ΔE -4 kcal/mol
- C=C/P=C/C.Cl: ΔE 15 kcal/mol
- C=CP(Cl)CC: ΔE -22 kcal/mol
- C=CCl.CC=P: ΔE 27 kcal/mol
- C=CPC=C.Cl: ΔE 20 kcal/mol
- C/C=P/C(C)Cl: ΔE -2 kcal/mol
From C/C(=C/CCl)N(C)C
- C=CC(C)=[N+](C)C.[Cl-]: ΔE 9 kcal/mol